Easiest reactions found, calculated (gas phase, no zero-point energy; reactants and products apart; closed-shell steps only)

{"reactant": "COCC(C)O.S=C1CBNC1", "reactions_kj_mol": [{"product": "COC[C@H](C)O[C@]1(S)CBNC1", "barrier": 135, "reaction_energy": -39, "error": 4, "type": "addition"}, {"product": "CO[C@H](BNCC(C)=S)[C@H](C)O", "barrier": 278, "reaction_energy": -19, "error": 4}, {"product": "CC(C)O.COB1CC(=S)CN1", "barrier": 292, "reaction_energy": -170, "error": 4}]}
{"reactant": "CC1[BH-]2C3ON1[S+]23", "reactions_kj_mol": [{"product": "CC1N=[S+][BH-]1C=O", "barrier": 6, "reaction_energy": -124, "error": 2}]}
{"reactant": "C/C=C/C(C)CS", "reactions_kj_mol": [{"product": "C/C=C/CC.C=S", "barrier": 180, "reaction_energy": 119, "error": 2}, {"product": "CC[C@H]1SC[C@@H]1C", "barrier": 227, "reaction_energy": -13, "error": 9}, {"product": "C[C@H]1CS[C@@H](C)C1", "barrier": 240, "reaction_energy": -77, "error": 9}, {"product": "C[C@H]1CS[C@H](C)C1", "barrier": 240, "reaction_energy": -75, "error": 9}]}
{"reactant": "CCCO[C@](S)(CF)[C@H](C)P", "reactions_kj_mol": [{"product": "CC(P)C(=S)CF.CCCO", "barrier": 145, "reaction_energy": 48, "error": 3}, {"product": "CCCOC(=S)CF.CCP", "barrier": 338, "reaction_energy": 31, "error": 3}, {"product": "CCC=O.C[C@H](P)[C@@H](S)CF", "barrier": 340, "reaction_energy": 15, "error": 9}, {"product": "CCCO/C(S)=C(\\C)P.CF", "barrier": 444, "reaction_energy": 89, "error": 3, "type": "loss of fluoromethane"}]}
{"reactant": "F/C=N/N=N\\CC1CO1", "reactions_kj_mol": [{"product": "O=CCC/N=N\\N=C\\F", "barrier": 255, "reaction_energy": -96, "error": 9}, {"product": "CC(=O)C/N=N\\N=C\\F", "barrier": 261, "reaction_energy": -115, "error": 9}]}
{"reactant": "C=C(C)/N=N\\CC", "reactions_kj_mol": [{"product": "C/C=N\\N=C(C)C", "barrier": 146, "reaction_energy": -90, "error": 2, "type": "[1,5] hydrogen shift"}]}